[R]C=CC#N with methyl vinyl ether ([4+2] cycloaddition): computed barriers for 6 substituents R (gas phase, electronic energies; relative to separate molecules; lowest routes found)

R = hydroxy: C=COC.N#C/C=C\O → CO[C@@H]1CN=C=C[C@H]1O

barrier, reaction energy (kcal/mol)
R = cyano, 44.1 ± 0.7, 18.4 ± 0.7
R = H, 45.9 ± 2.1, 20.1 ± 0.6
R = ethyl, 46.0 ± 0.7, 22.4 ± 0.7
R = mercapto, 48.1 ± 2.1, 23.6 ± 0.7
R = 4-fluorophenyl, 49.0 ± 1.1, 24.1 ± 1.1
R = hydroxy, 49.9 ± 0.6, 27.0 ± 0.6